Calculated reaction energies (gas phase, no zero-point energy; relative to separate molecules; products apart, ions in contact; ±0.6 kcal/mol)

reaction, reaction energy (kcal/mol)
O=C1OC([O-])=C(c2ccncc2)C1F>>O=C1C=C(c2ccncc2)C(=O)O1.[F-]  11.1
CO/N=C(\F)C(=O)C(C)N>>CO/N=C1\NC(C)C1=O.F  12.7
CO/N=C(\F)C(=O)C(C)N>>CC=N.CONC(F)=C=O  51.0
CO/N=C(\F)C(=O)C(C)N>>CC=N.CO/N=C\F.[C-]#[O+]  23.5
CO/N=C(\F)C(=O)C(C)N>>CO/N=C(F)/C(O)=C(/C)N  0.2
C=CC1=C(C)C=C[SiH2]1>>C=C1C=C[SiH2]/C1=C/C  2.0
C=CC1=C(C)C=C[SiH2]1>>C=CC1=[SiH]CC=C1C  20.6
C=CC1=C(C)C=C[SiH2]1>>C=CC1[SiH]=CC=C1C  25.4
C=CC1=C(C)C=C[SiH2]1>>C/C=C1\[SiH]=CC=C1C  18.5
C=CC1=C(C)C=C[SiH2]1>>C=C[C@]12C[C@H]1C=C[SiH2]2  11.9
C=CC1=C(C)C=C[SiH2]1>>C=CC1=[SiH]C=CC1C  22.4
C=CO[C@]1(P)N[C@]1(C)NC>>CC=O.CNC1(C)N=C1P  8.2
C=CO[C@]1(P)N[C@]1(C)NC>>C=COC(=P)C(C)(N)NC  -12.4
C=CO[C@]1(P)N[C@]1(C)NC>>C[C@H]1O[C@]2(P)N[C@]2(C)N1C  -15.6
O=C1NC[SiH2]C1=S>>OC1=NC[SiH2]C1=S  8.7
O=C1NC[SiH2]C1=S>>O=C1NC[Si@H]2S[C@@H]12  -20.3
O=C1NC[SiH2]C1=S>>O=C1NC[SiH]=C1S  10.2
O=C1NC[SiH2]C1=S>>S=C=C1NC[SiH2]O1  12.8
C=CC(/C=C/C)NC>>C/C=C/C=C/C.C=N  9.7
C=CC(/C=C/C)NC>>C=C/C=C\CC.C=N  13.6
C=CC(/C=C/C)NC>>C/C=C/C1(NC)CC1  3.9
C=CC(/C=C/C)NC>>C=C[C@H]1[C@H](C)[C@H]1NC  4.2
C=CC(/C=C/C)NC>>C=C[C@]1(NC)C[C@H]1C  5.2
C[C@H]1N[C@@H]1CF.C[C@H]1P2C[C@@]12O>>CCP1CC1=O.C[C@H]1N[C@@H]1CF  -2.2
CC1(Br)NC=C=CO1>>CC(=O)NC=C=CBr  -37.7
CC1(Br)NC=C=CO1>>Br.CC1=NC=C=CO1  13.0
CC1(Br)NC=C=CO1>>C#CC=N.CC(=O)Br  -9.7
CC1(Br)NC=C=CO1>>C#CC=O.CC(=N)Br  -2.4